Isomers, calculated energies in kJ/mol (electronic energies, gas phase; best shapes found; ±1.5 kJ/mol)

isomer,energy
B[C@H]1C(=O)NC(=O)[C@@H]1F,0
B[C@H]1C(=O)N=C(O)[C@@H]1F,64
O=C1C(F)C2[BH-]3[NH+]1C32O,151
OC1=[NH+][C-]2OB[C@@H]1[C@H]2F,178

---

isomer,energy
C=C(C)C1=CCCC1=O,0
CC1=C2C(=O)CCC2C1,104
C=C1CC(CC)C1=C=O,149
C=C1CC2CCC(O)=C12,152
CC1=CC2CCC(O)=C12,175